Calculated start, saddle point and product (electronic energies, gas phase; ±0.5 kcal/mol)

CCC(F)CC → C/C=C\CC.F (loss of hydrogen fluoride)

Start (Å)
C -0.49 -1.86 0.97
C 0.53 -0.76 1.23
C 0.75 0.17 0.06
F 1.34 -0.57 -0.98
C -0.50 0.83 -0.49
C -0.19 1.82 -1.61
H -0.51 -2.56 1.80
H -0.22 -2.42 0.07
H -1.49 -1.47 0.85
H 1.49 -1.19 1.50
H 0.21 -0.15 2.08
H 1.48 0.94 0.32
H -1.17 0.05 -0.85
H -1.00 1.34 0.33
H 0.33 1.32 -2.42
H -1.10 2.26 -2.01
H 0.45 2.63 -1.25

Saddle point (Å), 59.5 kcal/mol above the start
C -0.74 -1.52 1.42
C 0.42 -0.57 1.32
C 0.47 0.46 0.37
F 1.83 -0.55 -0.70
C -0.53 0.67 -0.71
C 0.00 1.46 -1.89
H -0.48 -2.38 2.04
H -1.03 -1.91 0.45
H -1.62 -1.05 1.87
H 1.28 -0.96 0.48
H 0.97 -0.38 2.24
H 1.20 1.25 0.51
H -0.92 -0.30 -1.03
H -1.35 1.20 -0.22
H 0.82 0.91 -2.36
H -0.78 1.63 -2.62
H 0.38 2.43 -1.57

Product (Å), 9.8 kcal/mol from the start
C -0.70 -1.54 1.40
C 0.15 -0.31 1.45
C 0.14 0.71 0.57
F 2.15 -1.30 -0.63
C -0.71 0.86 -0.65
C 0.12 1.29 -1.87
H -0.07 -2.44 1.46
H -1.29 -1.61 0.49
H -1.37 -1.57 2.25
H 1.60 -0.79 -0.08
H 0.82 -0.23 2.29
H 0.81 1.54 0.78
H -1.24 -0.06 -0.87
H -1.47 1.62 -0.45
H 0.87 0.54 -2.11
H -0.52 1.43 -2.74
H 0.63 2.23 -1.67

Changing bonds at start, saddle and product (Å; atoms numbered as listed): C2-H10 1.09, 1.27, 2.16; C3-F4 1.40, 2.00, 3.09; F4-H10 2.56, 1.36, 0.93


O=NBCOCO → OCOCN1BO1

Start (Å)
O -2.09 -1.85 -1.49
N -1.20 -1.74 -0.72
B -0.15 -1.62 0.11
C 0.96 -0.53 -0.26
O 1.03 0.51 0.71
C -0.08 1.37 0.67
O -0.16 2.10 -0.52
H -0.17 -2.33 1.06
H 0.82 -0.11 -1.25
H 1.94 -1.01 -0.24
H 0.03 2.02 1.54
H -1.01 0.81 0.73
H 0.60 2.69 -0.56

Saddle point (Å), 34.4 kcal/mol above the start
O -1.80 -1.17 -0.20
N -0.67 -1.62 0.09
B 0.26 -2.40 0.54
C 0.57 -0.56 -0.24
O 0.43 0.52 0.59
C -0.43 1.54 0.09
O 0.25 2.38 -0.80
H 1.12 -3.07 0.94
H 0.34 -0.36 -1.29
H 1.57 -0.98 -0.14
H -0.78 2.07 0.97
H -1.26 1.10 -0.46
H 0.90 2.87 -0.30

Product (Å), -27.7 kcal/mol from the start
O -0.93 -1.91 -0.40
N 0.69 -1.73 -0.44
B -0.16 -2.14 0.65
C 0.99 -0.33 -0.51
O 0.43 0.42 0.55
C -0.65 1.25 0.15
O -0.23 2.34 -0.61
H -0.23 -2.52 1.76
H 0.68 0.07 -1.48
H 2.07 -0.28 -0.44
H -1.12 1.56 1.08
H -1.35 0.69 -0.47
H 0.32 2.89 -0.05

Changing bonds at start, saddle and product (Å; atoms numbered as listed): B3-C4 1.60, 2.02, 2.44; O1-B3 2.52, 2.51, 1.33; N2-C4 2.52, 1.67, 1.44